Computed reactions, easiest found (electronic energies, gas phase; relative to the pair in contact; ±3 kJ/mol)

reaction, barrier, reaction energy (kJ/mol)
C=CC(=O)CC(F)(F)F.[F-] -> [O-]/C(=C/CF)CC(F)(F)F | 40 | 5
C=CC(=O)CC(F)(F)F.[F-] -> [O-]/C(=C\CF)CC(F)(F)F | 76 | -1
C=CC(=O)CC(F)(F)F.[F-] -> C=CC([O-])(CF)C(F)(F)F | 380 | 84